Loss of nitrogen, calculated barrier and reaction energy (gas phase, no zero-point energy; products apart; closed-shell steps only; machine-learned potential)

(barrier, reaction energy; kJ/mol)
- FC(Cl)OC1=NNCCO1 → CCO[C]OC(F)Cl.N#N: 331 ± 3, -21 ± 3
- PCCOC1(Cl)N=NCC1=S → C=C1SC1(Cl)OCCP.N#N: 148 ± 9, -114 ± 3
- CC/C(C)=C(\N=N)N(N)N → CC/C(C)=[C-]/[NH+](N)N.N#N: 149 ± 3, 15 ± 3
- C#CC1CCN=NC1 → C#CC1CCC1.N#N: 191 ± 9, -157 ± 2